[R]CC(=O)F with ammonia (addition): calculated barriers against R (electronic energies, gas phase; relative to separate molecules; lowest routes found; machine-learned potential)

R = methylsulfinyl: CS(=O)CC(=O)F.N → CS(=O)CC(N)(O)F

R,barrier / kJ/mol,reaction energy / kJ/mol
methylsulfinyl,97 ± 2,-48 ± 2
acetamido,112 ± 3,-42 ± 3
amino,127 ± 2,-29 ± 2
phenoxy,130 ± 4,-36 ± 4
dihydroxyboryl,133 ± 2,-30 ± 2
methylthio,134 ± 2,-35 ± 2
propynyl,134 ± 2,-29 ± 2
methoxy,134 ± 2,-29 ± 2
4-aminophenyl,142 ± 4,-29 ± 4
2-thienyl,143 ± 3,-27 ± 3
carbamoyl,144 ± 2,-24 ± 2
phenyl,145 ± 3,-29 ± 3
allyl,146 ± 2,-23 ± 2
benzyl,148 ± 4,-17 ± 4
H,148 ± 2,-17 ± 1
dimethylphosphino,151 ± 2,-24 ± 2
2-hydroxyethyl,153 ± 2,-13 ± 2